Addition: 25 computed examples (gas phase, no zero-point energy; relative to separate molecules; closed-shell steps only)

(reaction energy, barrier; kJ/mol)
BO.O=C/C=C/C=O | O=C/C=C/COBO | -221 ± 2 | 57 ± 2
C=C[C@@H]1C[C@H]1O.FCC1=NC1Br | O[C@@H]1C[C@H]1CC[C@@]1(CF)N=C1Br | -111 ± 4 | 93 ± 4
N#Cc1ccc(/C=C/C=O)cc1.NO | N#Cc1ccc(C(/C=C\O)ON)cc1 | -30 ± 4 | 100 ± 4
BC.O=C/C=C/c1ccco1 | CBC(C=O)/C=C1\CC=CO1 | -58 ± 3 | 101 ± 3
C=CO.CP(C)/C=C/C=O | CP(C)C(CC=O)CC=O | -109 ± 3 | 108 ± 3
C1=NOCON1.O=CC1=C(S)C1 | O=C[C@@H]1C[C@@]1(S)N1C=NOCO1 | -183 ± 4 | 108 ± 4
Cl.N#C/C=C\C=O | N#C/C=C\C(O)Cl | -39 ± 2 | 115 ± 2
CN.O=CO | CNC(O)O | -10 ± 1 | 139 ± 1
CN.O=C/C=C/CC(=O)O | CNC(O)(O)C/C=C/C=O | -1 ± 3 | 140 ± 3
CS.O=C/C=C/OC(F)(F)F | CSC(O)/C=C/OC(F)(F)F | -53 ± 3 | 153 ± 3
Br.O=C/C=C/CCl | O=CCC(Br)CCl | -73 ± 2 | 160 ± 2
O=C/C=C/C=O.c1c[nH]cn1 | O=C/C=C/[C@@H](O)[C@@H]1C=NC=N1 | 16 ± 3 | 160 ± 3
C=CN(C)C.NCc1ccccc1 | C[C@@H]([C@H]1C=CC=C/C1=C/N)N(C)C | 4 ± 4 | 168 ± 4
CS/C=C\C=O.O | CS/C=C\C(O)O | -22 ± 2 | 168 ± 2
Br.NCCc1ccccc1 | NCCC1=CC(Br)CC=C1 | 46 ± 3 | 171 ± 3
COO.O=C/C=C\[SiH3] | COOC([SiH3])CC=O | -66 ± 2 | 176 ± 2
C=C/C=C/OC.O=C/C=C\Br | CO/C=C/[C@@H](C)[C@@H](Br)C=C=O | -98 ± 3 | 184 ± 3
C=CC=O.Cl | O=CCCCl | -68 ± 1 | 185 ± 2
C=[N+]=[N-].O=C/C=C/CCO | C=NNC(/C=C/C=O)CO | -64 ± 3 | 213 ± 3
O=C/C=C\Cl.c1c[nH]cn1 | O=CC[C@@H](Cl)[C@H]1C=NC=N1 | -40 ± 3 | 214 ± 3
O=C/C=C/B(O)O.[SiH4] | O=CC([SiH3])CB(O)O | -128 ± 2 | 219 ± 2
C#N.CC(=O)N/C=C/C=O | CC(=O)NC=C=COC=N | 81 ± 3 | 241 ± 3
C=COC.C[Si](C)(C)/C=C/C=O | COCCOC=C=C[Si](C)(C)C | 47 ± 4 | 255 ± 4
CS/C=C\C=O.O=COO | CS[C@@H](C=C=O)[C@@H](O)OO | -10 ± 3 | 266 ± 3
C=C/C=C/OC.NCC1CCC1 | COC/C=C\C[C@H]1C[C@@H](CN)C1 | -65 ± 4 | 272 ± 4